Computed reactions, easiest found (electronic energies, gas phase; products apart; from a machine-learned potential, ±3 kJ/mol)

Start: N[C@H](O)[C@]1(Br)CC[C@H]1CF

| product | barrier (kJ/mol) | reaction energy (kJ/mol) | kind |
|---|---|---|---|
| N.O=C[C@]1(Br)CC[C@H]1CF | 183 | 56 | loss of ammonia |
| N=C[C@]1(Br)CC[C@H]1CF.O | 247 | 65 | loss of water |